Calculated reactions (electronic energies, gas phase; relative to separate molecules; products apart, ions in contact; closed-shell steps only; machine-learned potential)

reactant: N#Cc1ccc([CH2:1][CH:2](C#N)[SH:4])[cH:3]c1
product: N#CC1=C[CH2:3]C(=[CH2:1])C=C1.N#C[CH:2]=[S:4]
bonds: broken C1-C2, S4-H5; formed C3-H5
reaction energy: 58 ± 1 kcal/mol
barrier: 59 ± 1 kcal/mol

reactant: N#Cc1ccc(CC([C:1]#[N:2])[SH:3])cc1
product: N#Cc1ccc(CC2[C:1](=[NH:2])[S:3]2)cc1
bonds: broken S3-H4; formed C1-S3, N2-H4
reaction energy: 16 ± 1 kcal/mol
barrier: 68 ± 1 kcal/mol

reactant: N#Cc1cc[c:3]([CH2:1][CH:2](S)C#N)cc1
product: N#C[C:2](S)=[CH2:1].N#Cc1cc[cH:3]cc1
bonds: broken C1-C3, C2-H4; formed C3-H4
reaction energy: 24 ± 1 kcal/mol
barrier: 79 ± 2 kcal/mol

reactant: N#Cc1ccc([CH2:1][CH:2](C#N)[SH:3])cc1
product: N#C[CH:2]=[S:3].N#Cc1ccc([CH3:1])cc1
bonds: broken C1-C2, S3-H4; formed C1-H4
reaction energy: 26 ± 1 kcal/mol
barrier: 84 ± 1 kcal/mol

reactant: CP(C)[CH2:1][O:2][S:3](=O)(=O)[O-]
product: CP(C)[CH:1]=[O:2].O=[SH:3](=O)[O-]
bonds: broken C1-H4, O2-S3; formed S3-H4
reaction energy: 15 ± 1 kcal/mol
barrier: 81 ± 2 kcal/mol

reactant: CP(C)[CH2:1][O:2][S:3](=O)(=O)[O-:4]
product: CP(C)[CH:1]=[O:2].O=[S:3]([O-])[OH:4]
bonds: broken C1-H5, O2-S3; formed O4-H5
reaction energy: 22 ± 1 kcal/mol
barrier: 83 ± 1 kcal/mol

reactant: CP(CO[S:1](=O)([O-])=[O:2])[CH3:3]
product: CP1CO[S:1](=O)([O-])([OH:2])[CH2:3]1
bonds: broken C3-H4; formed S1-C3, O2-H4
reaction energy: 54 ± 1 kcal/mol
barrier: 93 ± 1 kcal/mol

reactant: C[P:4](C)[CH2:1][O:2][S:3](=O)(=O)[O-]
product: C[P-:4]C.O=[S:3](=O)=O.[CH2:1]=[O:2]
bonds: broken C1-P4, O2-S3
reaction energy: 65 ± 2 kcal/mol
barrier: 95 ± 2 kcal/mol

reactant: C/[C:2](CO[BH2:1])=[CH:3]/N
product: C[C:2]1([CH2:3]N)CO[BH:1]1
bonds: broken B1-H4; formed B1-C2, C3-H4
reaction energy: 0 ± 1 kcal/mol
barrier: 35 ± 1 kcal/mol

reactant: B[O:1][CH2:2]/C(C)=C\[NH2:3]
product: B[OH:1].CC(C=[NH:3])=[CH2:2]
bonds: broken O1-C2, N3-H4; formed O1-H4
reaction energy: 8 ± 1 kcal/mol
barrier: 36 ± 1 kcal/mol

reactant: BOC/[C:1](C)=[CH:2]\[NH2:3]
product: BOC[C:1]1(C)[CH2:2][NH:3]1
bonds: broken N3-H4; formed C1-N3, C2-H4
reaction energy: 13 ± 1 kcal/mol
barrier: 78 ± 1 kcal/mol

reactant: BOC/[C:1](C)=C\[NH2:2]
product: BOC[CH:1](C)C=[NH:2]
bonds: broken N2-H3; formed C1-H3
reaction energy: 0 ± 1 kcal/mol
barrier: 93 ± 1 kcal/mol

reactant: O=[N+]([O-])OC[CH:1]=[CH2:2].[N+](=[NH:3])=[N-:4]
product: O=[N+]([O-])OC[CH:1]1[CH2:2][NH:3]N=[N:4]1
bonds: formed C1-N4, C2-N3
reaction energy: -25 ± 1 kcal/mol
barrier: 20 ± 1 kcal/mol

reactant: O=[N+]([O-])OC[CH:1]=[CH2:2].[N+](=[NH:3])=[N-:4]
product: O=[N+]([O-])OC[CH2:1][CH2:2][N:4]=[N+]=[N-:3]
bonds: broken N3-H5; formed C1-H5, C2-N4
reaction energy: -19 ± 1 kcal/mol
barrier: 28 ± 1 kcal/mol

reactant: O=[N+]([O-])OC[CH:1]=[CH2:2].[N-]=[N+:4]=[NH:3]
product: N#[N:4].O=[N+]([O-])OC[CH:1]1[CH2:2][NH:3]1
bonds: broken N3-N4; formed C1-N3, C2-N3
reaction energy: -55 ± 1 kcal/mol
barrier: 37 ± 1 kcal/mol

reactant: CC(C)(F)C(/C(O)=[CH:2]/C)=[CH2:1]
product: CC(C)(F)C1=C(O)[CH:2](C)[CH2:1]1
bonds: formed C1-C2
reaction energy: 4 ± 1 kcal/mol
barrier: 41 ± 1 kcal/mol

reactant: C=C(/C([OH:1])=[CH:2]/C)C(C)(C)F
product: C=C(C(=[O:1])[CH2:2]C)C(C)(C)F
bonds: broken O1-H3; formed C2-H3
reaction energy: -9 ± 1 kcal/mol
barrier: 62 ± 1 kcal/mol

reactant: CC(C)(F)C(/C(O)=C/[CH3:2])=[CH2:1]
product: CC(C)(F)/C(=C(\O)C=[CH2:2])[CH3:1]
bonds: broken C2-H3; formed C1-H3
reaction energy: -2 ± 1 kcal/mol
barrier: 70 ± 1 kcal/mol

reactant: C/C=C(\O)[C:2](C(C)(F)[CH3:3])=[CH2:1]
product: C/C=C(\O)[C@@:2]1([CH3:1])[C@@](C)(F)[CH2:3]1
bonds: broken C3-H4; formed C1-H4, C2-C3
reaction energy: 10 ± 1 kcal/mol
barrier: 76 ± 2 kcal/mol

reactant: C[O:1][C@H:2]([C@H]1O[C@@H]1C=O)[OH:3]
product: C[OH:1].O=C[C@H]1O[C@@H]1[CH:2]=[O:3]
bonds: broken O1-C2, O3-H4; formed O1-H4
reaction energy: 16 ± 1 kcal/mol
barrier: 46 ± 1 kcal/mol

reactant: CO[C@@H](O)[C@H:1]1[O:2][C@@H:3]1C=[O:4]
product: COC(O)[C:1](=[O:2])/[CH:3]=C\[OH:4]
bonds: broken C1-H5, O2-C3; formed O4-H5
reaction energy: -30 ± 1 kcal/mol
barrier: 72 ± 2 kcal/mol

reactant: CO[C@@H:1](O)[C@@H:2]1[C@@H](C=O)[O:3]1
product: CO/[C:1](O)=[CH:2]/C(C=O)[OH:3]
bonds: broken C1-H4, C2-O3; formed O3-H4
reaction energy: -17 ± 1 kcal/mol
barrier: 74 ± 1 kcal/mol

reactant: CO[C@@H](O)[C@H]1O[C@@H:1]1C=[O:2]
product: CO[C@@H](O)[C@H]1O/[C:1]1=C/[OH:2]
bonds: broken C1-H3; formed O2-H3
reaction energy: 20 ± 1 kcal/mol
barrier: 75 ± 1 kcal/mol

reactant: CO[C@@H](O)[C@H]1[O:1][C@@H:2]1[CH:3]=O
product: CO[C@@H](O)[C@@H]([OH:1])[CH:2]=[C:3]=O
bonds: broken O1-C2, C3-H4; formed O1-H4
reaction energy: -15 ± 1 kcal/mol
barrier: 77 ± 1 kcal/mol

reactant: N#C[C@@H](CCN)[C@H:1]1[CH2:2][O:3]1
product: N#CC(CCN)[C:1]([CH3:2])=[O:3]
bonds: broken C1-H4, C2-O3; formed C2-H4
reaction energy: -29 ± 1 kcal/mol
barrier: 63 ± 2 kcal/mol

reactant: N#C[C@@H](CCN)[C@H:1]1[CH2:2][O:3]1
product: N#CC(CCN)[CH2:1][CH:2]=[O:3]
bonds: broken C1-O3, C2-H4; formed C1-H4
reaction energy: -21 ± 1 kcal/mol
barrier: 64 ± 2 kcal/mol

reactant: ClC1=CCCC(=[S:1])[CH2:2]1
product: ClC1=CCCC([SH:1])=[CH:2]1
bonds: broken C2-H3; formed S1-H3
reaction energy: 1 ± 1 kcal/mol
barrier: 53 ± 1 kcal/mol

reactant: Cl[C:4]1=C[CH2:3][CH2:2]C(=[S:1])C1
product: Cl[C:4]1(C=[CH2:3])CC(=[CH2:2])[S:1]1
bonds: broken C2-C3; formed S1-C4
reaction energy: 24 ± 1 kcal/mol
barrier: 60 ± 2 kcal/mol

reactant: S=C1CC[CH:1]=[C:2]([Cl:3])C1
product: S=C1CC[C:1]#[C:2]C1.[ClH:3]
bonds: broken C1-H4, C2-Cl3; formed Cl3-H4
reaction energy: 69 ± 1 kcal/mol
barrier: 92 ± 1 kcal/mol

reactant: CC(=O)OC[O:1][N+:2](=O)[O-].C[P:3](C)C
product: CC(=O)OC[O:1][P+:3](C)(C)C.O=[N:2][O-]
bonds: broken O1-N2; formed O1-P3
reaction energy: 12 ± 1 kcal/mol
barrier: 18 ± 1 kcal/mol

reactant: CC(=O)OCO[N+](=[O:1])[O-:2].C[P:3](C)C
product: CC(=O)OCON1[O:1][P:3](C)(C)(C)[O:2]1
bonds: formed O1-P3, O2-P3
reaction energy: -23 ± 1 kcal/mol
barrier: 19 ± 1 kcal/mol

reactant: CC(=O)OCO[N+:1](=O)[O-:2].C[P:3](C)C
product: CC(=O)OCO[N:1]=O.C[P:3](C)(C)=[O:2]
bonds: broken N1-O2; formed O2-P3
reaction energy: -63 ± 1 kcal/mol
barrier: 28 ± 1 kcal/mol

reactant: C[C:3](N)(C=[O:4])[SiH2:2][CH3:1]
product: C/[C:3](N)=C/[OH:4].[CH2:1]=[SiH2:2]
bonds: broken C1-H5, Si2-C3; formed O4-H5
reaction energy: 55 ± 1 kcal/mol
barrier: 50 ± 1 kcal/mol

reactant: C[SiH2:1][C:2](C)(N)[CH:3]=[O:4]
product: C[SiH-:1][CH:3]([C:2](C)=[NH2+])[OH:4]
bonds: broken Si1-C2, Si1-H5; formed Si1-C3, O4-H5
reaction energy: 34 ± 1 kcal/mol
barrier: 57 ± 1 kcal/mol

reactant: C[SiH2:1][C:2](C)(N)[CH:3]=O
product: C/[SiH:1]=[C:2](/C)N.O=[CH2:3]
bonds: broken Si1-H4, C2-C3; formed C3-H4
reaction energy: 50 ± 1 kcal/mol
barrier: 61 ± 1 kcal/mol

reactant: CC(C=O)([SiH2:1]C)[NH2:2]
product: C[C@]1(C=O)[Si@H:1](C)[NH:2]1.[H:3][H:4]
bonds: broken Si1-H3, N2-H4; formed Si1-N2, H3-H4
reaction energy: 30 ± 1 kcal/mol
barrier: 72 ± 1 kcal/mol

reactant: C[SiH2:1][C:2](C)(C=O)[NH2:3]
product: C[Si@H:1]([C@@H:2](C)C=O)[NH2:3]
bonds: broken Si1-H4, C2-N3; formed Si1-N3, C2-H4
reaction energy: -30 ± 1 kcal/mol
barrier: 72 ± 1 kcal/mol

reactant: C[SiH2][C:1](C)([NH2:2])[CH:3]=O
product: C[SiH2][C:1](C)=[NH:2].[H:4][H:5].[O+]#[C-:3]
bonds: broken C1-C3, N2-H4, C3-H5; formed H4-H5
reaction energy: 32 ± 1 kcal/mol
barrier: 73 ± 1 kcal/mol

reactant: COC(=O)CO[N+](=[O:1])[O-:2].[CH:3]#[N:4]
product: COC(=O)CON1[O:1][N:4]=[CH:3][O:2]1
bonds: formed O1-N4, O2-C3
reaction energy: 26 ± 1 kcal/mol
barrier: 48 ± 1 kcal/mol

reactant: C[C@@H]1[C@@H]2CC[C@@]1(/[CH:1]=C/[OH:2])CO2
product: C[C@@H]1[C@@H]2CC[C@@]1([CH2:1]C=[O:2])CO2
bonds: broken O2-H3; formed C1-H3
reaction energy: -7 ± 1 kcal/mol
barrier: 62 ± 1 kcal/mol